Computed barriers and reaction energies (gas phase, no zero-point energy; products apart; closed-shell steps only; machine-learned potential, ±2 kJ/mol)

C/C(=C(/F)Cl)[CH:3](C=[O:4])[C:2]#[CH:1]>>C/C(=C(/F)Cl)[c:3]1c[o:4][cH:1][cH:2]1
broken C3–H5; formed C1–O4, C2–H5
energy change -157 kJ/mol, activation energy 229 kJ/mol

C/C(=C(/F)Cl)[CH:2](C#[CH:1])[CH:3]=[O:4]>>C/C(=C(/F)Cl)[C:2]1=C=[CH:1][O:4][CH2:3]1
broken C2–H5; formed C1–O4, C3–H5
energy change +108 kJ/mol, activation energy 250 kJ/mol

C#CC(/C([CH3:3])=[C:4](\F)Cl)[CH:1]=[O:2]>>C#C[C@@H]1C(=[CH2:3])[C@:4](F)(Cl)[O:2][CH2:1]1
broken C3–H5; formed C1–H5, O2–C4
energy change -32 kJ/mol, activation energy 318 kJ/mol

CS[C@@:1]12[SiH2][C@@H:2]1[C@H:3]2F>>CS[C:1][SiH2]/[CH:2]=[CH:3]/F
broken C1–C2, C1–C3
energy change +52 kJ/mol, activation energy 124 kJ/mol

CS[C@@:1]12[SiH2:2][C@@H:3]1[C@H:4]2F>>CS[C:1](=[SiH2:2])/[CH:3]=[CH:4]/F
broken C1–C4, Si2–C3
energy change -17 kJ/mol, activation energy 169 kJ/mol

CS[C@@:1]12[SiH2:2][C@@H:3]1[C@H:4]2F>>CS/[C:1]([CH:3]=[SiH2:2])=[CH:4]\F
broken C1–Si2, C3–C4
energy change -4 kJ/mol, activation energy 169 kJ/mol

CS[C@@:1]12[SiH2:2][C@@H:3]1[C@H:4]2F>>CS[C:1]1=[CH:3][CH:4](F)[SiH2:2]1
broken C1–C4, Si2–C3; formed Si2–C4
energy change -108 kJ/mol, activation energy 185 kJ/mol

F[C@@H]1[C@@H]2[C@@:3]1([S:2][CH3:1])[SiH2:4]2>>F[C@@H]1[C@@H]([SiH2:4][CH3:1])[C:3]1=[S:2]
broken C1–S2, C3–Si4; formed C1–Si4
energy change -57 kJ/mol, activation energy 281 kJ/mol

C[C:1]1([NH2:2])CS[CH:3]=N[NH:4]1>>C[C:1](CS[CH2:3]N=[NH:4])=[NH:2]
broken C1–N4, N2–H5; formed C3–H5
energy change +101 kJ/mol, activation energy 214 kJ/mol

C[C:1]1(N)[CH2:2][S:3]C=N[NH:4]1>>C(N=[NH:4])=[S:3].C[C:1](N)=[CH2:2]
broken C1–N4, C2–S3
energy change +205 kJ/mol, activation energy 222 kJ/mol

CC1([NH2:1])CSC=N[NH:2]1>>CC1([NH3+:1])CSC=N[N-:2]1
broken N2–H3; formed N1–H3
energy change +210 kJ/mol, activation energy 223 kJ/mol

C[C:1]1([NH2:2])CSC=N[NH:3]1>>C[C:1]1=[N:3]N=CSC1.[NH3:2]
broken C1–N2, N3–H4; formed N2–H4
energy change +67 kJ/mol, activation energy 226 kJ/mol

C[C:1]1([NH2:2])CSC=N[NH:3]1>>C[C:1](CS/C=N\[NH2:3])=[NH:2]
broken C1–N3, N2–H4; formed N3–H4
energy change +58 kJ/mol, activation energy 262 kJ/mol

CC1(N)C[S:1][CH:2]=NN1>>CC(N)(C[SH:1])N[N+]#[C-:2]
broken S1–C2, C2–H3; formed S1–H3
energy change +141 kJ/mol, activation energy 281 kJ/mol